Calculated reactions, lowest barriers found (gas phase, no zero-point energy; relative to separate molecules; products apart, ions in contact; machine-learned potential)

reactant: CC1C=CC1=S.O=C1N2CC12S
product: C[C@@H]1C2=C[C@@H]1O[C@]1(S2)N2C[C@]21S
reaction energy: +30.8 ± 0.8 kcal/mol
barrier: 39.2 ± 0.8 kcal/mol

reactant: COP(S)C(C)(O)C(C)=O
product: CC(=O)C(C)(O)P=S.CO
reaction energy: +29.8 ± 0.7 kcal/mol
barrier: 40.8 ± 0.7 kcal/mol

reactant: COP(S)C(C)(O)C(C)=O
product: C=C(O)C(C)(O)P(S)OC
reaction energy: +13.6 ± 0.7 kcal/mol
barrier: 74.1 ± 0.7 kcal/mol

reactant: COP(S)C(C)(O)C(C)=O
product: C=C(C(C)=O)P(S)OC.O
reaction energy: +16.8 ± 0.7 kcal/mol
barrier: 74.7 ± 0.7 kcal/mol

reactant: COP(S)C(C)(O)C(C)=O
product: CC(=O)C(C)=O.COPS
reaction energy: +20.6 ± 0.7 kcal/mol
barrier: 78.3 ± 0.7 kcal/mol

reactant: C1=CC2C=C2O1.[O-]C1=C=[N+]=CN1
product: N#CC(=O)N/C=C/c1ccco1
reaction energy: -169.2 ± 2.2 kcal/mol
barrier: -1.0 ± 2.2 kcal/mol

reactant: C1=CC2C=C2O1.[O-]C1=C=[N+]=CN1
product: [O-]C1=C=[N+]2[C@@H](N1)[C@]13OC=C[C@H]1[C@H]23
reaction energy: -78.4 ± 2.2 kcal/mol
barrier: 3.6 ± 2.2 kcal/mol

reactant: CP(C)C=O.ClC1=CC=C=N1
product: C=P(C)=C[O-].ClC1C=CC#[N+]1
reaction energy: +10.3 ± 2.1 kcal/mol
barrier: 22.4 ± 2.2 kcal/mol

reactant: CP(C)C=O.ClC1=CC=C=N1
product: CP(C=O)CC1=NC(Cl)=CC1
reaction energy: -90.4 ± 2.1 kcal/mol
barrier: 28.2 ± 2.2 kcal/mol